Calculated reaction energies (electronic energies, gas phase; reactants and products apart; from a machine-learned potential, ±0.03 eV)

reaction, reaction energy (eV)
C=N[C@](F)(OC)[C@H](C)NC>>C/N=C(\F)C(C)NC.C=O  0.50
C=N[C@](F)(OC)[C@H](C)NC>>C/C=N/C.C/N=C(/F)OC  0.62
C=N[C@](F)(OC)[C@H](C)NC>>C/N=C(/F)C(C)NC.C=O  0.78
C=N[C@](F)(OC)[C@H](C)NC>>C=N/C(OC)=C(/C)NC.F  0.64
C=N[C@](F)(OC)[C@H](C)NC>>C/N=C(\F)OC.C=CNC  0.62
C=N[C@](F)(OC)[C@H](C)NC>>CO[C@]1(F)[C@H](C)NCN1C  -0.57
C1=CCC=C1.O=C=CS>>O=C1[C@H](S)[C@H]2C=CC[C@@H]12  -1.10
C1=CCC=C1.O=C=CS>>O=C(C=S)C1C=CCC1  -1.02
C1=CCC=C1.O=C=CS>>O=C(C=S)C1CC=CC1  -1.02
C1=CCC=C1.O=C=CS>>O=C1[C@H]2C=C[C@H](C2)[C@H]1S  -1.42
C1=CCC=C1.O=C=CS>>O=C(CS)C1C=CC=C1  -1.18
C1=CCC=C1.O=C=CS>>O/C(=C\S)C1C=CC=C1  -0.96
C1=CCC=C1.O=C=CS>>SC#COC1C=CCC1  0.71
CN[C@]12C[C@H]1CON=C2C>>C=CC/C(NC)=C(/C)N=O  0.32
CN[C@]12C[C@H]1CON=C2C>>CN[C@]1(C(C)=N)C[C@H]1C=O  -1.16
CN[C@]12C[C@H]1CON=C2C>>CNC1=C(C)CON=C1C  -0.43
CN[C@]12C[C@H]1CON=C2C>>C/N=C1/CCCON=C1C  -0.33
COC=C=O.c1cc[nH]c1>>CO[C@H]1C(=O)[C@@H]2C=CN[C@@H]21  -0.63
COC=C=O.c1cc[nH]c1>>COCC(=O)C1C=CC=N1  -1.00
COC=C=O.c1cc[nH]c1>>CO/C=C(\O)C1C=CN=C1  -0.60
COC=C=O.c1cc[nH]c1>>COCC(=O)c1ccc[nH]1  -1.99
COC=C=O.c1cc[nH]c1>>COCC(=O)n1cccc1  -1.87
COC=C=O.c1cc[nH]c1>>COC(=C=O)C1C=CCN1  0.08
C=C/C=C/N(C)C.Cl>>C=CCC(Cl)N(C)C  -0.64
C=C/C=C/N(C)C.Cl>>C/C=C\C(Cl)N(C)C  -0.62
C=C/C=C/N(C)C.Cl>>CN(C)C/C=C\CCl  -0.31
C=C/C=C/N(C)C.Cl>>CN(C)C/C=C/CCl  -0.39
C=C/C=C/N(C)C.Cl>>C=CC(Cl)CN(C)C  -0.33
C=C/C=C/N(C)C.Cl>>C=C/C=C/NC.CCl  0.05
Br.C=CN(C)C>>CC(Br)N(C)C  -1.07
Br.C=CN(C)C>>CN(C)CCBr  -0.66
Br.C=CN(C)C>>C=CN(C)CBr.[H][H]  0.45
Br.C=CN(C)C>>C=C(Br)N(C)C.[H][H]  0.77